Isomers by computed energy, kcal/mol (electronic energies, gas phase; best shapes found; ±0.6 kcal/mol)

isomer,energy
CC1=CC(S)(C=O)CC1,0.0
CC1=CC(S)=COCC1,12.9
CC1(/C=C(/S)C=O)CC1,22.9
CC1(/C=C2/SC2O)CC1,38.2

isomer,energy
CCNC(=O)NC/C=C\Br,0.0
CCNC(=O)NC/C=C/Br,0.6
C=C(CBr)/N=C(\O)NCC,7.3
CCN/C(O)=N/C=C/CBr,9.1
CCNC(=O)N1CC1CBr,10.1
CCN/C(O)=N/C/C=C\Br,16.3
CCN/C(O)=N/C/C=C/Br,18.0
CC/N=C(/O)N1CC1CBr,28.7
CC/N=C(\[O-])[NH+]1CC1CBr,41.1

isomer,energy
CCC/C(=C/N)SCN,0.0
C[C@@H]1C[C@@]1(CN)SCN,11.9
C[C@@]1(CN)C[C@@H]1SCN,13.9
C[C@@H]1C[C@@]1(CN)[NH2+]C[S-],35.5

isomer,energy
CC1=C[SiH2]N(C)C1,0.0
CC#C[SiH2]N(C)C,22.8
CC1=C[SiH]1N(C)C,30.3
CC=C=[SiH]N(C)C,47.8

isomer,energy
N#CC1=NCOC1=N,0.0
N#C/N=C1/C=NCO1,2.5
[C-]#[N+]C1=NCOC1=N,19.6
N#CNc1[c-][nH+]co1,48.7
N#CNC1=C=NCO1,63.0

isomer,energy
CC=C=CC=S,0.0
CCC#CC=S,3.3
C=CC#CCS,6.8
CC=C=C=CS,12.0
C/C=C/C1=CS1,19.8